Computed reactant, transition state and product (gas phase, no zero-point energy; machine-learned potential, ±2 kJ/mol)

CS(=O)(=O)CC(F)F → CS(=O)(O)=CC(F)F ([1,3] hydrogen shift)

14
reactant, positions in Å
C 0.230 -1.069 0.449
S -0.462 -0.393 -1.062
C -0.965 1.247 -0.660
O -1.635 -1.175 -1.319
O 0.582 -0.322 -2.034
C 1.192 -0.203 1.227
F 2.090 0.404 0.423
F 0.508 0.780 1.877
H -0.598 -1.350 1.095
H 0.737 -1.970 0.104
H -1.657 1.218 0.176
H -0.089 1.846 -0.434
H -1.463 1.612 -1.555
H 1.735 -0.776 1.977

14
transition state, 240 kJ/mol above the reactant
C 0.213 -1.157 0.511
S -0.597 -0.429 -0.823
C -0.796 1.319 -0.764
O -1.834 -1.047 -1.182
O 0.584 -0.654 -1.760
C 0.997 -0.268 1.405
F 1.884 0.504 0.708
F 0.211 0.630 2.093
H -0.450 -1.818 1.059
H 0.965 -1.326 -0.842
H -1.586 1.537 -0.052
H 0.145 1.768 -0.465
H -1.081 1.628 -1.767
H 1.552 -0.840 2.145

14
product, 161 kJ/mol relative to the reactant
C 0.010 -0.970 0.719
S -0.606 -0.378 -0.653
C -1.256 1.263 -0.584
O -1.589 -1.203 -1.279
O 0.629 -0.002 -1.573
C 1.259 -0.475 1.291
F 2.359 -0.728 0.472
F 1.296 0.890 1.451
H -0.583 -1.728 1.195
H 1.371 -0.582 -1.335
H -2.176 1.196 -0.010
H -0.528 1.894 -0.084
H -1.452 1.600 -1.598
H 1.475 -0.931 2.253

Bond lengths, start to saddle to product (Å; atoms in order): C1–H10 1.09, 1.56, 2.49; O5–H10 2.70, 1.20, 0.97


C/C(CO)=N\P → CC(=N)COP

14
reactant, positions in Å
C 0.717 1.206 0.643
C -0.049 0.181 -0.137
C -0.162 0.434 -1.621
O -0.895 -0.556 -2.281
N -0.618 -0.865 0.310
P -0.754 -1.310 1.960
H 0.765 0.972 1.703
H 1.734 1.287 0.258
H 0.247 2.182 0.522
H -0.630 1.415 -1.765
H 0.849 0.500 -2.038
H -1.168 -1.171 -1.584
H 0.579 -1.165 2.424
H -0.623 -2.697 1.759

14
transition state, 279 kJ/mol above the reactant
C 0.869 1.312 0.625
C -0.148 0.483 -0.058
C 0.044 -0.241 -1.370
O -0.867 -1.251 -1.388
N -1.337 0.278 0.495
P -0.918 -1.643 0.812
H 0.733 1.259 1.703
H 1.878 1.024 0.342
H 0.706 2.349 0.323
H -0.097 0.500 -2.181
H 1.099 -0.554 -1.423
H -1.916 -0.059 -0.296
H -0.490 -1.185 2.105
H 0.434 -1.859 0.461

14
product, -9 kJ/mol relative to the reactant
C 0.780 1.852 0.382
C -0.277 0.807 0.197
C 0.034 -0.241 -0.851
O -0.937 -1.269 -0.896
N -1.345 0.838 0.881
P -0.770 -2.590 0.061
H 0.449 2.574 1.122
H 1.714 1.397 0.713
H 0.985 2.366 -0.558
H 0.055 0.233 -1.834
H 1.028 -0.661 -0.661
H -1.949 0.061 0.609
H -0.332 -1.981 1.267
H 0.557 -2.970 -0.280

Changing bonds at start, saddle and product (Å; atoms numbered as listed): O4–H12 0.97, 1.93, 2.25; N5–P6 1.71, 1.99, 3.57; O4–P6 4.31, 2.23, 1.64; N5–H12 1.99, 1.04, 1.02


C=NC1OCP1 → C=NC=O.C=P (retro-[2+2] cycloaddition)

12
reactant, positions in Å
C -1.876 0.815 -0.619
N -0.737 1.371 -0.523
C 0.242 0.763 0.305
O -0.119 -0.467 0.961
C 1.091 -1.199 0.706
P 1.714 0.001 -0.590
H -2.619 1.281 -1.256
H -2.132 -0.101 -0.090
H 0.563 1.503 1.043
H 1.729 -1.211 1.591
H 0.884 -2.217 0.386
H 0.902 -0.518 -1.623

12
transition state, 192 kJ/mol above the reactant
C -2.381 1.141 0.521
N -1.259 1.338 -0.069
C -0.150 0.629 0.070
O -0.163 -0.653 0.009
C 1.280 -1.238 0.107
P 2.507 -0.261 -0.828
H -3.226 1.750 0.236
H -2.496 0.408 1.314
H 0.830 1.125 0.103
H 1.508 -1.245 1.171
H 1.109 -2.248 -0.246
H 2.082 -0.728 -2.098

12
product, 17 kJ/mol relative to the reactant
C -2.768 1.255 0.298
N -1.849 1.191 -0.574
C -0.791 0.299 -0.344
O -0.926 -0.892 -0.218
C 2.349 -1.271 0.518
P 3.321 -0.453 -0.560
H -3.618 1.903 0.120
H -2.737 0.682 1.225
H 0.193 0.786 -0.356
H 2.748 -1.515 1.495
H 1.332 -1.584 0.316
H 2.388 -0.380 -1.628

Changing bonds at start, saddle and product (Å; atoms numbered as listed): C3–P6 1.88, 2.94, 4.19; O4–C5 1.44, 1.56, 3.38